Calculated reactions, lowest barriers found (gas phase, electronic energies; reactants and products apart)

reaction, barrier, reaction energy (kcal/mol)
FCCN=C=S.c1c[nH]cn1 >> FCC/N=C1/S[C@H]2N=C[C@@H]1N2  33.6 ± 0.8  13.9 ± 0.8
FCCN=C=S.c1c[nH]cn1 >> FCCN1C(=S)[C@H]2N=C[C@@H]1N2  34.3 ± 0.8  10.4 ± 0.8
FCCN=C=S.c1c[nH]cn1 >> FCC/N=C(\S)C1C=NC=N1  54.5 ± 0.8  10.0 ± 0.8
FCCN=C=S.c1c[nH]cn1 >> FC/C=N\C(=S)C1CNC=N1  59.4 ± 0.8  11.6 ± 0.8
CCN=C=S.c1c[nH]cn1 >> CCNC(=S)C1C=NC=N1  42.8 ± 0.7  -2.4 ± 0.7
CCN=C=S.c1c[nH]cn1 >> C/C=N\C(=S)C1CN=CN1  43.2 ± 0.7  8.6 ± 0.7
CCN=C=S.c1c[nH]cn1 >> C/C=N\C(=S)C1NC=CN1  45.7 ± 0.7  22.9 ± 0.7
CCN=C=S.c1c[nH]cn1 >> CC/N=C(/S)n1ccnc1  52.0 ± 0.7  2.1 ± 0.7
CCN=C=S.c1c[nH]cn1 >> CC/N=C(/S)C1C=NC=N1  54.0 ± 0.7  17.1 ± 0.7
CCN=C=S.c1c[nH]cn1 >> S=C=NCCC1C=NCN1  71.2 ± 0.7  6.4 ± 0.7
CC#CCN=C=S.c1c[nH]cn1 >> C=C=C(CN=C=S)C1NC=CN1  36.5 ± 0.9  9.5 ± 0.8
CC#CCN=C=S.c1c[nH]cn1 >> C/C=C(\CN=C=S)C1C=NC=N1  50.8 ± 0.8  -19.2 ± 0.8
CC#CCN=C=S.c1c[nH]cn1 >> C/C(=C\CN=C=S)C1C=NC=N1  50.9 ± 0.8  -19.7 ± 0.8
CC#CCN=C=S.c1c[nH]cn1 >> CC1=CC=NC1=S.c1c[nH]cn1  67.2 ± 2.2  -18.6 ± 0.8
CC#CCN=C=S.c1c[nH]cn1 >> C/C(=C/CN=C=S)n1ccnc1  80.1 ± 0.8  -33.5 ± 0.8
FCN=C=S.c1c[nH]cn1 >> FC/N=C1\S[C@H]2C=N[C@@H]1N2  27.3 ± 0.7  9.1 ± 0.7
FCN=C=S.c1c[nH]cn1 >> F/C=N\C(=S)C1CN=CN1  41.8 ± 0.8  5.3 ± 0.7
FCN=C=S.c1c[nH]cn1 >> FCNC(=S)C1C=NC=N1  46.2 ± 0.7  -3.7 ± 0.7
FCN=C=S.c1c[nH]cn1 >> F/C=N/C(=S)C1NC=CN1  47.4 ± 0.7  18.6 ± 0.7